Easiest reactions found, calculated (electronic energies, gas phase; reactants and products apart; machine-learned potential)

From C#CC(P)OC.CCC1C[SiH2]1

| product | barrier (eV) | reaction energy (eV) |
|---|---|---|
| C=C([C@H](P)OC)[Si@@H]1C[C@@H]1CC | 1.81 ± 0.03 | -2.00 ± 0.03 |
| C#CC(P)O[SiH2]C(CC)CC | 2.28 ± 0.03 | -3.07 ± 0.03 |
| C#C[C@H](P)O[SiH2]C[C@H](C)CC | 2.47 ± 0.03 | -3.17 ± 0.03 |
| CO/C=C(/P)C[C@H](C)[C@@H]1C[SiH2]1 | 2.79 ± 0.09 | -1.91 ± 0.03 |
| C=C([C@H](P)OC)[C@H]1[SiH2][C@H]1CC | 3.08 ± 0.09 | -1.73 ± 0.03 |

From [BH3-]O/C(C)=N\[N+]#N

| product | barrier (eV) | reaction energy (eV) |
|---|---|---|
| BO/C(C)=N\[NH+]=[N-] | 0.74 ± 0.02 | 0.20 ± 0.02 |
| B.Cc1nnno1 | 1.00 ± 0.02 | 1.18 ± 0.02 |
| N#N.[BH3-]OC#[N+]C | 1.01 ± 0.02 | -1.86 ± 0.02 |